[1,3] hydrogen shift, calculated (electronic energies, gas phase; closed-shell steps only; machine-learned potential)

(barrier, reaction energy; kcal/mol)
- CC(C)COC(=O)CS(C)=O → CC(C)CO/C([O-])=C/[S+](C)O: 44.7 ± 0.8, 15.8 ± 0.8
- N=C1CC=CC(N)=N1 → N=C1C=CCC(=N)N1: 45.7 ± 0.6, -1.6 ± 0.6
- CC(=C=C[SiH3])C(C)C → C/C(=C\C=[SiH2])C(C)C: 55.9 ± 0.6, 7.0 ± 0.6
- CC(CN)P1CCOCC1=S → CC(CN)P1CCOC=C1S: 56.3 ± 0.8, -1.3 ± 0.8
- C=COC(N)CC(=C)S → C=COC(N)CC(C)=S: 57.6 ± 0.7, -5.6 ± 0.6
- C=C([O-])[SiH3] → [CH-]=C(O)[SiH3]: 58.0 ± 0.3, 36.4 ± 0.3
- COCOC(=O)CP(=O)(OC)OC → COCO/C(O)=C/P(=O)(OC)OC: 58.2 ± 0.9, 14.1 ± 0.9
- CCOC(=O)CC(=O)OO → CCO/C(O)=C/C(=O)OO: 63.7 ± 0.4, 8.3 ± 0.4
- O=C(CCF)OC[N+](=O)[O-] → O=C(CCF)O/C=[N+](\[O-])O: 67.2 ± 0.7, 18.6 ± 0.7
- COP(=O)(OC)Oc1ccc(C(C)=O)o1 → C=C(O)c1ccc(OP(=O)(OC)OC)o1: 67.9 ± 1.1, 14.0 ± 1.1
- COC(=O)CB(O)O → CO/C(O)=C/B(O)O: 68.7 ± 0.6, 16.7 ± 0.6
- C[C@@H](C=O)[C@@H](F)S → C/C(=C/O)C(F)S: 69.5 ± 0.5, 5.9 ± 0.5
- CP(C)(=O)CC(=O)OCCl → CP(C)(=O)/C=C(\O)OCCl: 69.9 ± 0.7, 25.9 ± 0.7
- O=C(CS)OCCCO → OCCCO/C(O)=C\S: 70.0 ± 0.6, 23.8 ± 0.6
- CC(C)CC(=O)OCF → CC(C)/C=C(\O)OCF: 79.7 ± 0.6, 28.6 ± 0.6